Easiest computed reactions found for C=NCc1ccco1, by partner (electronic energies, gas phase; relative to separate molecules; ±4 kJ/mol)

| partner | products | barrier (kJ/mol) | reaction energy (kJ/mol) |
|---|---|---|---|
| 1,3-butadiene | C=C[C@@H]1C[C@]2(CN=C)C=C[C@H]1O2 | 98 | -48 |
| 1-methoxybutadiene | C=NCC1=C[C@@H]2CC=C[C@@H](OC)[C@@H]2O1 | 131 | -91 |
| hydroxyborane | C=NC[C@@H]1C=C[C@@H](BO)O1 | 135 | -56 |
| pyrrole | C1=CC(CNCc2ccco2)N=C1 | 137 | -27 |
| methyl vinyl ether | COC(C)C/N=C/c1ccco1 | 140 | -123 |
| phenol | C=NC[C@@H]1OC=C[C@H]1[C@@H]1C=CC=CC1=O | 162 | 48 |